Computed reactant, transition state and product (electronic energies, gas phase; ±3 kJ/mol)

C#C[C@@H](C)[C@](C)(N)O → C#CC(C)C(C)=O.N (loss of ammonia)

Reactant (Å):
C -2.86 0.46 0.84
C -1.80 0.46 0.27
C -0.51 0.45 -0.43
C 0.04 1.87 -0.55
C 0.48 -0.52 0.27
C 1.75 -0.69 -0.54
N -0.09 -1.84 0.51
O 0.77 0.06 1.53
H -3.79 0.49 1.35
H -0.68 0.04 -1.43
H 0.28 2.26 0.44
H 0.93 1.90 -1.17
H -0.71 2.52 -1.01
H 2.30 0.25 -0.58
H 1.53 -1.01 -1.56
H 2.38 -1.44 -0.07
H -0.07 -2.40 -0.33
H -1.05 -1.75 0.82
H 1.03 -0.68 2.09

Transition state (Å), 166 kJ/mol above it:
C -2.80 0.40 0.90
C -1.76 0.49 0.30
C -0.49 0.54 -0.42
C 0.04 1.98 -0.48
C 0.58 -0.36 0.25
C 1.71 -0.70 -0.72
N -0.08 -1.70 0.72
O 0.98 0.04 1.47
H -3.72 0.36 1.43
H -0.67 0.18 -1.44
H 0.29 2.30 0.52
H 0.93 2.04 -1.11
H -0.72 2.64 -0.90
H 2.27 0.20 -0.92
H 1.35 -1.12 -1.66
H 2.39 -1.40 -0.23
H 0.30 -2.55 0.34
H -1.09 -1.69 0.70
H 0.40 -1.21 1.69

Product (Å), at +18 kJ/mol:
C -2.49 0.59 1.16
C -1.49 0.65 0.50
C -0.28 0.75 -0.32
C 0.05 2.21 -0.63
C 0.93 0.11 0.37
C 1.99 -0.41 -0.55
N -0.62 -2.48 0.36
O 1.02 0.06 1.57
H -3.37 0.54 1.76
H -0.45 0.21 -1.25
H 0.23 2.76 0.30
H 0.94 2.29 -1.26
H -0.78 2.68 -1.15
H 2.17 0.27 -1.38
H 1.63 -1.35 -0.96
H 2.91 -0.58 -0.00
H -0.76 -3.48 0.24
H -1.54 -2.06 0.44
H -0.17 -2.34 1.25

Bond lengths, start to saddle to product (Å; atoms in order): C5–N7 1.45, 1.56, 3.02; O8–H19 0.96, 1.40, 2.70; N7–H19 2.26, 1.18, 1.01


C[C@H]1NN[C@@](O)(Br)[C@H]1C → C[C@@H]1C(O)=[NH+]N[C@@H]1C.[Br-] (dissociation)

Reactant (Å):
C -0.82 -1.45 -1.37
C -0.45 -0.00 -1.15
N -1.61 0.73 -0.59
N -0.99 1.73 0.22
C 0.06 1.10 0.91
O 0.93 1.92 1.57
Br -0.77 -0.15 2.37
C 0.73 0.27 -0.16
C 1.56 -0.92 0.30
H 0.00 -2.00 -1.82
H -1.08 -1.94 -0.42
H -1.68 -1.51 -2.03
H -0.21 0.46 -2.11
H -2.06 0.07 0.06
H -1.67 2.21 0.79
H 0.49 2.30 2.34
H 1.41 0.98 -0.63
H 2.13 -1.32 -0.53
H 0.94 -1.71 0.72
H 2.26 -0.60 1.07

Transition state (Å), 15 kJ/mol above it:
C -0.81 -1.47 -1.32
C -0.42 -0.01 -1.18
N -1.55 0.74 -0.57
N -0.90 1.69 0.25
C 0.25 1.23 0.71
O 0.98 1.89 1.59
Br -0.90 -0.29 2.53
C 0.83 0.27 -0.28
C 1.60 -0.90 0.30
H -0.02 -2.03 -1.81
H -1.00 -1.91 -0.34
H -1.71 -1.55 -1.92
H -0.24 0.42 -2.17
H -1.98 0.11 0.11
H -1.48 2.31 0.79
H 0.55 1.74 2.45
H 1.53 0.88 -0.85
H 2.09 -1.45 -0.49
H 0.95 -1.56 0.86
H 2.36 -0.53 0.99

Product (Å), at -55 kJ/mol:
C -0.43 -1.15 -2.06
C -0.35 0.07 -1.17
N -1.53 0.15 -0.28
N -1.05 0.88 0.83
C 0.25 0.96 0.89
O 0.92 1.60 1.77
Br -1.35 2.52 3.43
C 0.87 0.17 -0.23
C 1.40 -1.15 0.33
H 0.42 -1.17 -2.74
H -0.42 -2.07 -1.48
H -1.34 -1.12 -2.65
H -0.37 0.98 -1.78
H -1.76 -0.78 0.05
H -1.66 1.35 1.52
H 0.26 2.01 2.48
H 1.68 0.75 -0.68
H 1.86 -1.73 -0.46
H 0.60 -1.74 0.78
H 2.15 -0.95 1.09

Bond lengths, start to saddle to product (Å; atoms in order): C5–Br7 2.10, 2.65, 3.38


C=CC(=O)N(OC)C(O)CC → C=C/C(O)=N/OC.CCC=O

Reactant (Å):
C 3.46 -1.16 0.89
C 2.39 -0.62 0.32
C 1.11 -1.39 0.31
O 1.07 -2.58 0.52
N -0.03 -0.66 -0.03
O -1.21 -1.39 0.14
C -1.49 -2.13 -1.05
C -0.23 0.73 0.34
O -0.55 0.89 1.70
C -1.34 1.36 -0.47
C -1.46 2.85 -0.21
H 3.40 -2.14 1.35
H 4.41 -0.64 0.90
H 2.44 0.34 -0.16
H -1.61 -1.46 -1.90
H -0.69 -2.85 -1.24
H -2.42 -2.65 -0.84
H 0.71 1.24 0.11
H 0.18 0.56 2.23
H -2.27 0.85 -0.22
H -1.13 1.17 -1.53
H -2.24 3.29 -0.83
H -0.53 3.37 -0.43
H -1.71 3.03 0.84

Transition state (Å), 147 kJ/mol above it:
C 3.57 -0.96 0.54
C 2.49 -0.88 -0.24
C 1.16 -1.28 0.26
O 0.98 -1.67 1.45
N 0.18 -1.05 -0.63
O -1.02 -1.66 -0.20
C -1.83 -1.84 -1.35
C -0.14 0.75 0.61
O -0.56 0.17 1.67
C -1.12 1.50 -0.22
C -1.48 2.82 0.47
H 3.47 -1.31 1.56
H 4.55 -0.69 0.18
H 2.55 -0.55 -1.27
H -2.00 -0.90 -1.87
H -1.37 -2.55 -2.04
H -2.77 -2.24 -0.98
H 0.91 1.03 0.55
H 0.10 -0.69 1.84
H -2.01 0.87 -0.32
H -0.69 1.68 -1.20
H -2.19 3.37 -0.13
H -0.60 3.44 0.61
H -1.92 2.63 1.45

Product (Å), at +25 kJ/mol:
C 3.91 -0.91 0.17
C 2.88 -0.97 -0.67
C 1.52 -1.26 -0.23
O 1.34 -1.48 1.07
N 0.59 -1.29 -1.12
O -0.63 -1.60 -0.49
C -1.63 -1.72 -1.49
C -0.86 0.79 1.48
O -1.28 -0.10 2.18
C -1.64 1.47 0.40
C -1.68 2.98 0.63
H 3.78 -1.08 1.23
H 4.90 -0.69 -0.20
H 2.99 -0.80 -1.73
H -1.76 -0.78 -2.02
H -1.38 -2.52 -2.19
H -2.55 -1.98 -0.95
H 0.18 1.15 1.60
H 0.39 -1.62 1.23
H -2.64 1.04 0.36
H -1.13 1.25 -0.54
H -2.17 3.48 -0.20
H -0.67 3.39 0.71
H -2.22 3.23 1.54

Bond lengths, start to saddle to product (Å; atoms in order): N5–C8 1.45, 2.22, 3.62; O9–H19 0.96, 1.09, 2.45; O4–H19 3.68, 1.38, 0.97